Calculated start, saddle point and product (gas phase, electronic energies; from a machine-learned potential, ±0.7 kcal/mol)

CNC(N)C(C)(C)CN=O → C=C(C)C(N)NC.C=NO

Start (Å)
C 0.109 -2.235 1.915
N 0.319 -0.898 1.377
C -0.280 -0.719 0.051
N 0.309 -1.583 -0.946
C -0.213 0.765 -0.370
C -1.048 1.609 0.599
C -0.793 0.930 -1.773
C 1.216 1.330 -0.318
N 2.114 0.671 -1.289
O 2.598 1.433 -2.094
H 0.729 -2.954 1.385
H -0.937 -2.567 1.846
H 0.408 -2.252 2.960
H -0.103 -0.236 2.015
H -1.350 -0.983 0.078
H 0.104 -2.551 -0.750
H 1.314 -1.463 -0.974
H -2.053 1.193 0.695
H -1.144 2.626 0.221
H -0.603 1.674 1.592
H -0.243 0.345 -2.504
H -1.830 0.589 -1.791
H -0.773 1.980 -2.065
H 1.651 1.115 0.660
H 1.214 2.403 -0.519

Saddle point (Å), 45.9 kcal/mol above the start
C -0.141 -2.182 1.975
N 0.068 -0.852 1.415
C -0.470 -0.727 0.057
N 0.142 -1.608 -0.898
C -0.411 0.716 -0.437
C -0.894 1.765 0.536
C -0.628 0.939 -1.814
C 1.659 1.189 -0.185
N 2.126 0.484 -1.201
O 1.842 1.061 -2.346
H 0.529 -2.896 1.503
H -1.172 -2.545 1.860
H 0.099 -2.162 3.036
H -0.406 -0.186 2.012
H -1.547 -0.974 0.063
H -0.007 -2.577 -0.657
H 1.138 -1.421 -0.961
H -1.930 1.543 0.804
H -0.873 2.750 0.074
H -0.307 1.808 1.452
H 0.586 1.109 -2.278
H -0.887 0.073 -2.409
H -1.110 1.873 -2.081
H 1.856 0.797 0.802
H 1.450 2.244 -0.325

Product (Å), 7.0 kcal/mol from the start
C -0.209 -1.630 1.450
N -0.207 -0.364 0.720
C -1.045 -0.413 -0.503
N -0.505 -1.290 -1.508
C -1.240 0.997 -1.016
C -1.765 1.997 -0.024
C -1.009 1.323 -2.286
C 3.391 0.083 1.399
N 3.504 -0.363 0.210
O 2.330 -0.456 -0.505
H 0.370 -2.371 0.902
H -1.219 -2.025 1.610
H 0.267 -1.489 2.418
H -0.572 0.357 1.329
H -2.035 -0.813 -0.238
H -0.569 -2.255 -1.223
H 0.471 -1.082 -1.688
H -2.631 1.600 0.509
H -2.066 2.913 -0.526
H -1.015 2.267 0.723
H 1.561 -0.231 0.070
H -0.661 0.589 -2.998
H -1.180 2.333 -2.632
H 4.302 0.159 1.973
H 2.441 0.383 1.835

Changing bonds at start, saddle and product (Å; atoms numbered as listed): C5-C8 1.54, 2.14, 5.30; C7-H21 1.09, 1.31, 3.82; O10-H21 3.07, 1.26, 0.99